Substituent effects on [R]C=N with silane, computed (gas phase, no zero-point energy; reactants and products apart; lowest routes found; from a machine-learned potential, ±0.5 kcal/mol)

R = propynyl: CC#CC=N.[SiH4] → CC#C/C=N\[SiH3].[H][H]

| R | barrier (kcal/mol) | reaction energy (kcal/mol) |
|---|---|---|
| H | 44 | -3 |
| cyclopropyl | 43 | -3 |
| trimethylsilyl | 42 | 0 |
| propynyl | 44 | -3 |
| acetoxy | 51 | -5 |
| chloro | 50 | -5 |
| methoxy | 48 | -2 |
| methyl | 44 | -1 |
| allyl | 45 | -1 |